Calculated start, saddle point and product (gas phase, electronic energies; ±0.03 eV)

BO[C@@H](OC)[C@@H](C)ON → C[C@@H](ON)[C@H]1OBCO1.[H][H] (loss of hydrogen)

21
reactant, positions in Å
B -1.308 1.986 1.119
O -1.109 1.135 0.097
C -0.154 0.082 0.185
O -0.809 -1.141 0.200
C -1.538 -1.363 1.393
C 0.750 0.143 -1.039
C 1.551 1.427 -1.063
O 1.675 -0.927 -0.986
N 1.130 -2.071 -1.667
H -2.140 2.822 0.969
H -0.663 1.880 2.121
H 0.431 0.213 1.104
H -1.917 -2.380 1.346
H -0.895 -1.253 2.269
H -2.380 -0.673 1.475
H 0.131 0.037 -1.932
H 0.894 2.292 -1.077
H 2.195 1.485 -0.185
H 2.179 1.446 -1.951
H 0.628 -2.584 -0.947
H 1.967 -2.604 -1.875

21
transition state, 2.10 eV above the reactant
B -1.599 1.103 1.346
O -0.627 1.305 0.343
C 0.157 0.164 0.218
O -0.711 -0.961 0.301
C -1.681 -0.727 1.293
C 0.886 0.154 -1.113
C 1.873 1.297 -1.185
O 1.623 -1.050 -1.243
N 0.790 -2.058 -1.849
H -2.677 1.586 1.313
H -1.133 1.328 2.539
H 0.882 0.103 1.045
H -1.519 -1.389 2.152
H -1.283 0.296 2.274
H -2.681 -0.904 0.908
H 0.143 0.207 -1.910
H 1.363 2.243 -1.023
H 2.642 1.177 -0.422
H 2.354 1.308 -2.160
H 0.333 -2.521 -1.067
H 1.483 -2.708 -2.206

21
product, 0.36 eV relative to the reactant
B -1.903 0.857 0.894
O -0.701 1.221 0.399
C 0.103 0.055 0.188
O -0.746 -1.061 0.235
C -1.928 -0.711 0.982
C 0.803 0.144 -1.157
C 1.802 1.280 -1.169
O 1.526 -1.051 -1.386
N 0.669 -2.016 -2.026
H -2.712 1.672 1.186
H -0.033 1.293 3.267
H 0.838 0.013 1.000
H -1.856 -1.081 2.012
H -0.229 0.771 3.755
H -2.780 -1.199 0.513
H 0.045 0.258 -1.935
H 1.313 2.218 -0.913
H 2.594 1.088 -0.446
H 2.249 1.367 -2.157
H 0.221 -2.513 -1.260
H 1.346 -2.654 -2.429

Bond lengths, start to saddle to product (Å; atoms in order): B1-H11 1.20, 1.30, 3.05; C5-H14 1.09, 1.47, 3.57; B1-C5 3.37, 1.83, 1.57; H11-H14 3.15, 1.08, 0.74